Loss of isocyanic acid: 4 computed examples (gas phase, no zero-point energy; products apart; closed-shell steps only; machine-learned potential, ±2 kJ/mol)

(barrier, reaction energy; kJ/mol)
- OC1(F)OC=NO1 → N=C=O.O=C(O)F: 174, -188
- CC(=O)OC#N → C=C=O.N=C=O: 155, +29
- N#COC1=CCPNC1 → C1=CCPNC=1.N=C=O: 237, +81
- NC(=O)C#C/N=C1/CO1 → C#C/N=C1/CO1.N=C=O: 285, +66